Calculated reactions, lowest barriers found (electronic energies, gas phase; reactants and products apart; closed-shell steps only; from a machine-learned potential)

From C=C1NC(O)OC(=O)C1=C

| product | barrier (kcal/mol) | reaction energy (kcal/mol) | kind |
|---|---|---|---|
| C=C(NC=O)C(=C)C(=O)O | 38.0 ± 0.7 | -9.4 ± 0.7 |  |
| C=C(C(C)=N)C(=O)OC=O | 40.9 ± 0.7 | 0.9 ± 0.7 |  |
| C=C(N)C(=C)C(=O)OC=O | 46.5 ± 0.7 | 3.1 ± 0.7 |  |
| C=c1ncoc(=O)c1=C.O | 56.4 ± 0.7 | 10.2 ± 0.7 | loss of water |
| C=C(NC(=O)O)C(C)=C=O | 68.4 ± 0.7 | -6.7 ± 0.7 |  |

From COC#CC=N.C[C@H]1C=C[C@@H]1Br

| product | barrier (kcal/mol) | reaction energy (kcal/mol) | kind |
|---|---|---|---|
| COC1=C=CN[C@H]2[C@H](C)[C@@H](Br)[C@@H]12 | 27.2 ± 0.8 | -31.7 ± 0.8 | [4+2] cycloaddition |

From C=CN(C)CO.N/C=N\C=O

| product | barrier (kcal/mol) | reaction energy (kcal/mol) | kind |
|---|---|---|---|
| CN(/C=C/C(N)/N=C\O)CO | 29.2 ± 0.8 | -6.0 ± 0.8 | addition |

From C=C(NC)SC#CC

| product | barrier (kcal/mol) | reaction energy (kcal/mol) | kind |
|---|---|---|---|
| C=C=NC.CC=C=S | 45.4 ± 0.6 | 16.9 ± 0.6 |  |
| C=C([N-]C)[S+]=C=CC | 53.5 ± 0.6 | 47.2 ± 0.7 | [1,5] hydrogen shift |
| CC#CCC(=S)NC | 57.4 ± 0.6 | -22.1 ± 0.6 | [1,3] shift of a group |
| C=C1S[C]C(C)N1C | 61.2 ± 0.6 | 11.3 ± 0.6 |  |

From N#C/C=C\C(=O)Cl

| product | barrier (kcal/mol) | reaction energy (kcal/mol) | kind |
|---|---|---|---|
| N#CC1C=C(Cl)O1 | 63.3 ± 0.5 | 36.1 ± 0.5 | ring closure (ring of 4) |
| N=C=C=CC(=O)Cl | 104.0 ± 0.5 | 35.6 ± 0.5 |  |

From C=C1CN=C1C.CC(=S)/C=N\Cl

| product | barrier (kcal/mol) | reaction energy (kcal/mol) | kind |
|---|---|---|---|
| C=C1CNC1(C)SC(C)=C=NCl | 19.7 ± 0.8 | -6.7 ± 0.8 | addition |
| CC1=C2CSC(C)(/C=N\Cl)N1C2 | 27.4 ± 0.8 | 18.8 ± 0.8 | [4+2] cycloaddition |
| CC(=S)/C=[N+](\Cl)CC1=C(C)[N-]C1 | 31.0 ± 2.2 | 24.0 ± 2.2 | addition |
| CC1=NC=C1CSC(C)/C=N\Cl | 37.2 ± 0.8 | 10.9 ± 0.8 | addition |